Calculated reactions, lowest barriers found (gas phase, electronic energies; products apart; ±0.7 kcal/mol)

product, barrier, reaction energy (kcal/mol)

C=C(C)[C@@](N)(O)[C@]1(N)CO1
C=C(C)C(N)(O)C(=N)CO	34.6	-9.9
C=C(C)C(=N)C1(N)CO1.O	58.2	14.6